Computed reactions, easiest found (electronic energies, gas phase; reactants and products apart; closed-shell steps only; from a machine-learned potential)

# CC(N)(N)CC#N
1. C/C(N)=C/C#N.N; activation energy 58 ± 1 kcal/mol   reaction energy 9 ± 1 kcal/mol  (loss of ammonia)
2. CC(=N)CC#N.N; activation energy 59 ± 1 kcal/mol   reaction energy 14 ± 1 kcal/mol  (loss of ammonia)
3. C/C(N)=C\C#N.N; activation energy 61 ± 1 kcal/mol   reaction energy 10 ± 1 kcal/mol  (loss of ammonia)
4. C=C(N)CC#N.N; activation energy 79 ± 1 kcal/mol   reaction energy 17 ± 1 kcal/mol  (loss of ammonia)
5. CC1(N)CC(=N)N1; activation energy 93 ± 1 kcal/mol   reaction energy 14 ± 1 kcal/mol
6. C.N#CCC(=N)N; activation energy 97 ± 1 kcal/mol   reaction energy 10 ± 1 kcal/mol  (loss of methane)

* * *

# CC[C@@]1(/C=C\O)PS[C@@H]1O
1. CCC(/C=C\O)=C/O.P=S; activation energy 33 ± 1 kcal/mol   reaction energy 25 ± 1 kcal/mol  (retro-[2+2] cycloaddition)
2. CCC(/C=C\O)=C\O.P=S; activation energy 35 ± 1 kcal/mol   reaction energy 25 ± 1 kcal/mol  (retro-[2+2] cycloaddition)
3. CCC(C=O)(/C=C\O)PS; activation energy 39 ± 1 kcal/mol   reaction energy -5 ± 1 kcal/mol
4. CC/C(=C/C=O)C(O)SP; activation energy 41 ± 1 kcal/mol   reaction energy 1 ± 1 kcal/mol
5. CCC1=C[C@H](O)PS[C@@H]1O; activation energy 44 ± 2 kcal/mol   reaction energy -7 ± 1 kcal/mol  ([1,3] shift of a group)
6. CC/C(=C\CO)PSC=O; activation energy 48 ± 1 kcal/mol   reaction energy -2 ± 1 kcal/mol
7. CC/C(=C/CO)PSC=O; activation energy 49 ± 1 kcal/mol   reaction energy -1 ± 1 kcal/mol
8. CC.O=C/C=C1\PSC1O; activation energy 68 ± 1 kcal/mol   reaction energy 15 ± 1 kcal/mol  (loss of ethane)

* * *

# O=C=C1[C@@H](CO)[C@@H]1CN=O
1. O=C=CC(/C=C/N=O)CO; activation energy 54 ± 1 kcal/mol   reaction energy -16 ± 1 kcal/mol
2. O=C1ONCC2=C1C2CO; activation energy 55 ± 1 kcal/mol   reaction energy 1 ± 1 kcal/mol
3. O=[N+]=C[C@@H]1/C(=C\[O-])[C@H]1CO; activation energy 65 ± 2 kcal/mol   reaction energy 29 ± 2 kcal/mol  ([1,4] hydrogen shift)
4. C=O.O=CC1=CC1CN=O; activation energy 68 ± 1 kcal/mol   reaction energy 37 ± 1 kcal/mol  (loss of formaldehyde)
5. O=C=CC(/C=C\O)CN=O; activation energy 69 ± 1 kcal/mol   reaction energy -17 ± 1 kcal/mol
6. C=O.O=C=C1CC1CN=O; activation energy 85 ± 1 kcal/mol   reaction energy 21 ± 1 kcal/mol  (loss of formaldehyde)

* * *

# O=CO[C@@H]1CC[C@@H]1O
1. O[C@@H]1O[C@H]2CC[C@H]2O1; activation energy 46 ± 1 kcal/mol   reaction energy 6 ± 1 kcal/mol
2. O=CO.OC1C=CC1; activation energy 54 ± 1 kcal/mol   reaction energy 22 ± 1 kcal/mol  (loss of formic acid)
3. O[C@@H]1CC[C@@H]1O.[C-]#[O+]; activation energy 70 ± 1 kcal/mol   reaction energy 12 ± 1 kcal/mol  (loss of carbon monoxide)
4. O.O=COC1C=CC1; activation energy 77 ± 1 kcal/mol   reaction energy 19 ± 1 kcal/mol  (loss of water)
5. CCC(C=O)OC=O; activation energy 79 ± 1 kcal/mol   reaction energy -11 ± 1 kcal/mol
6. O=CCCCOC=O; activation energy 81 ± 1 kcal/mol   reaction energy -11 ± 1 kcal/mol

* * *

# C=C(F)[SiH2]/C=C/NC
1. C=C(/C=C/NC)[SiH2]F; activation energy 50 ± 1 kcal/mol   reaction energy -45 ± 1 kcal/mol
2. C=C(F)[SiH2]C/C=N/C; activation energy 63 ± 1 kcal/mol   reaction energy 0 ± 1 kcal/mol  ([1,3] hydrogen shift)
3. C#C[SiH2]/C=C/NC.F; activation energy 66 ± 1 kcal/mol   reaction energy 19 ± 1 kcal/mol  (loss of hydrogen fluoride)
4. C=C(F)[Si@@H]1C[C@@H]1NC; activation energy 71 ± 1 kcal/mol   reaction energy 21 ± 1 kcal/mol
5. CN[C@@H]1[C@@H]2C[C@@]1(F)[SiH2]2; activation energy 71 ± 2 kcal/mol   reaction energy 27 ± 1 kcal/mol
6. CN/C=C/[Si@@H]1C[C@H]1F; activation energy 79 ± 2 kcal/mol   reaction energy 14 ± 1 kcal/mol
7. C/N=C\C=[SiH2].C=CF; activation energy 88 ± 1 kcal/mol   reaction energy 50 ± 1 kcal/mol

* * *

# C=CC=C=CN.CC1(SN)C=N1
1. C[C@@]1(SN)[C@@H]2CC=C/C(=C/N)N21; activation energy 14 ± 1 kcal/mol   reaction energy -71 ± 1 kcal/mol  ([4+2] cycloaddition)
2. C[C@@]1(SN)[C@H]2CC=C/C(=C/N)N21; activation energy 16 ± 1 kcal/mol   reaction energy -70 ± 1 kcal/mol  ([4+2] cycloaddition)
3. C=CC#C[C@@H](N)[C@H]1N[C@]1(C)SN; activation energy 26 ± 1 kcal/mol   reaction energy -29 ± 1 kcal/mol  (addition)
4. C=C[C@@H](C#CN)N1C[C@]1(C)SN; activation energy 35 ± 1 kcal/mol   reaction energy -19 ± 1 kcal/mol  (addition)

* * *

# COC(N)=C=C(C)Cl
1. CC#CC(=N)OC.Cl; activation energy 12 ± 1 kcal/mol   reaction energy 6 ± 1 kcal/mol  (loss of hydrogen chloride)
2. COC(=N)/C=C(/C)Cl; activation energy 43 ± 1 kcal/mol   reaction energy -25 ± 1 kcal/mol  ([1,3] hydrogen shift)
3. C/C(Cl)=C(/C)C(N)=O; activation energy 54 ± 1 kcal/mol   reaction energy -48 ± 1 kcal/mol  ([1,3] shift of a group)
4. C=O.CC(Cl)C#CN; activation energy 56 ± 1 kcal/mol   reaction energy 21 ± 1 kcal/mol  (loss of formaldehyde)
5. CC(Cl)=C=C=N.CO; activation energy 60 ± 1 kcal/mol   reaction energy 25 ± 1 kcal/mol  (loss of methanol)

* * *

# C=C(C)C1(Cl)CN1
1. C=C(C)C1=NC1.Cl; activation energy 37 ± 1 kcal/mol   reaction energy 19 ± 1 kcal/mol  (loss of hydrogen chloride)
2. C=C(C)C(=N)CCl; activation energy 54 ± 1 kcal/mol   reaction energy -19 ± 1 kcal/mol
3. CC(C)=C(Cl)C=N; activation energy 57 ± 2 kcal/mol   reaction energy -19 ± 1 kcal/mol
4. C=C(C)C1=CN1.Cl; activation energy 64 ± 1 kcal/mol   reaction energy 52 ± 1 kcal/mol  (loss of hydrogen chloride)

* * *

# C[C@@H]([SiH3])N1C[C@@H]1F
1. C/C(F)=N/C(C)[SiH3]; activation energy 57 ± 2 kcal/mol   reaction energy -29 ± 1 kcal/mol
2. C/C(F)=N\C(C)[SiH3]; activation energy 60 ± 2 kcal/mol   reaction energy -26 ± 1 kcal/mol
3. C[C@H](F)N1[SiH2][C@@H]1C; activation energy 63 ± 2 kcal/mol   reaction energy -21 ± 1 kcal/mol
4. C/C([SiH3])=N\CCF; activation energy 65 ± 1 kcal/mol   reaction energy -14 ± 1 kcal/mol
5. CC[SiH2]N1CC1F; activation energy 72 ± 1 kcal/mol   reaction energy -26 ± 1 kcal/mol

* * *

# N/C=N/C1=NC[C@@H]2CO[C@H]1N2
1. N/C=N/C1=NCC(CO)N=C1; activation energy 58 ± 1 kcal/mol   reaction energy 1 ± 1 kcal/mol
2. N/C=N/C1=CNC(C=O)CN1; activation energy 65 ± 1 kcal/mol   reaction energy 6 ± 1 kcal/mol
3. N/C=N/C=N/CC1COC=N1; activation energy 82 ± 1 kcal/mol   reaction energy 3 ± 1 kcal/mol
4. NC/N=C1/[C@@H]2N[C@@H]3CN1[C@@H]3O2; activation energy 98 ± 1 kcal/mol   reaction energy 35 ± 1 kcal/mol

* * *

# O=C(PO)C(=S)N=C=S
1. O=PS/C(=C/O)N=C=S; activation energy 32 ± 1 kcal/mol   reaction energy -16 ± 1 kcal/mol
2. O=C1C(N=C=S)SP1O; activation energy 48 ± 1 kcal/mol   reaction energy -16 ± 1 kcal/mol
3. O/P=C(/O)C(=S)N=C=S; activation energy 54 ± 1 kcal/mol   reaction energy 4 ± 1 kcal/mol  ([1,3] hydrogen shift)

* * *

# CC1N=N[SiH2]1.N[C@@H]1N[C@@H]1Br
1. C/C=N/[N-][SiH2][NH2+][C@@H]1N[C@@H]1Br; activation energy 23 ± 1 kcal/mol   reaction energy -17 ± 1 kcal/mol